Calculated reactions (electronic energies, gas phase; relative to separate molecules; from a machine-learned potential)

CSC(=O)C[CH:1]=[O:2].c1c[nH:4]c[n:3]1 → CSC(=O)C[CH:1]([OH:2])[n:3]1cc[n:4]c1 (addition): broken N4–H5; formed C1–N3, O2–H5; barrier 39 ± 1 kcal/mol

CSC([CH2:1]C=O)=[O:2].c1n[cH:4][cH:3][nH]1 → CS/C(=[CH:1]/C=O)[O:2][CH:3]1NC=N[CH2:4]1 (addition): broken C1–H5; formed O2–C3, H5–C4; barrier 41 ± 1 kcal/mol

CS[C:1](CC=O)=[O:2].c1n[cH:3]c[nH:4]1 → CS[C@@:1](CC=O)([OH:2])[C@@H:3]1C=[N:4]C=N1 (addition): broken N4–H5; formed C1–C3, O2–H5; barrier 44 ± 1 kcal/mol

CS[C:1](CC=O)=[O:2].c1c[nH:4]c[n:3]1 → CS[C:1](CC=O)([OH:2])[n:3]1cc[n:4]c1 (addition): broken N4–H5; formed C1–N3, O2–H5; barrier 47 ± 1 kcal/mol

CSC(=O)C[CH:1]=O.c1n[cH:3][nH][cH:2]1 → CSC(=O)C[C:1](=O)[CH:3]1N=C[CH2:2]N1 (addition): broken C1–H4; formed C1–C3, H4–C2; barrier 50 ± 1 kcal/mol

CC(C=[CH2:4])=[CH2:3].CSC(=O)C[C:1](C)=[O:2] → CSC(=O)C[C:1]1(C)[O:2][CH2:4]C=C(C)[CH2:3]1 ([4+2] cycloaddition): formed C1–C3, O2–C4; barrier 28 ± 1 kcal/mol

CC(C=[CH2:3])=[CH2:2].CSC(=O)[CH2:1]S(C)=O → CSC(=O)[CH:1](S(C)=O)[CH2:2]/C(C)=C\[CH3:3] (addition): broken C1–H4; formed C1–C2, H4–C3; barrier 53 ± 1 kcal/mol

C=C(C)[CH:3]=[CH2:4].CSC(=O)[CH2:1]S(C)=[O:2] → C=C(C)[CH2:3][CH2:4][O:2][S+](C)/[CH:1]=C(/[O-])SC (addition): broken C1–H5; formed O2–C4, H5–C3; barrier 57 ± 1 kcal/mol

CC(C=[CH2:3])=[CH2:2].CSC(=O)[CH2:1]C1CO1 → CSC(=O)[C@H:1]([C@@H]1CO1)[CH2:3]C=C(C)[CH3:2] (addition): broken C1–H4; formed C1–C3, H4–C2; barrier 47 ± 2 kcal/mol